Isomers by computed energy, eV (electronic energies, gas phase; best shapes found; ±0.02 eV)

isomer,energy
ClC1=CNC=CC1,0.00
ClC1=CC=CNC1,0.11
ClC1C=NC=CC1,0.13
CC1(Cl)C=CN=C1,0.17
Cl[C@@]12CN=C[C@@H]1C2,0.52
C=N/C=C\C(=C)Cl,1.11
Cl[C@@]12CN[C][C@@H]1C2,1.92